Lowest calculated barriers found (gas phase, electronic energies; reactants and products apart; closed-shell steps only; from a machine-learned potential)

C[C@H](C=N)C[C@@H](C)S
  C[C@@H]1C[C@H](C)[C@H](N)S1   barrier 1.39 ± 0.02 eV   ΔE -0.69 ± 0.02 eV
  C[C@@H]1C[C@H](C)[C@@H](N)S1   barrier 1.48 ± 0.02 eV   ΔE -0.74 ± 0.02 eV
  C/C(=C/N)CC(C)S   barrier 3.02 ± 0.02 eV   ΔE -0.05 ± 0.02 eV  ([1,3] hydrogen shift)
  C[C@@H]1CNS[C@H](C)C1   barrier 3.29 ± 0.02 eV   ΔE -0.31 ± 0.02 eV
  CC(C)C=N.CC=S   barrier 3.45 ± 0.02 eV   ΔE 0.94 ± 0.02 eV
  CCCC(C)SC=N   barrier 3.76 ± 0.02 eV   ΔE -0.03 ± 0.02 eV

---

CC1(C)C=C1Br.COC1(C)NO1
  CO[C@@]1(C)ON1[C@H]1[C@H](Br)C1(C)C   barrier 3.11 ± 0.04 eV   ΔE -1.95 ± 0.04 eV  (addition)

---

C#CC1(CC)CO1
  C#CC(C=O)CC   barrier 2.22 ± 0.09 eV   ΔE -0.88 ± 0.01 eV
  C#C/C(=C\C)CO   barrier 2.58 ± 0.01 eV   ΔE -0.61 ± 0.01 eV
  C#C/C(=C/C)CO   barrier 2.68 ± 0.01 eV   ΔE -0.53 ± 0.01 eV
  CCC1=C=COC1   barrier 2.71 ± 0.01 eV   ΔE 0.55 ± 0.01 eV  ([1,3] shift of a group)
  C#CCC(=O)CC   barrier 3.09 ± 0.09 eV   ΔE -1.14 ± 0.01 eV

---

C=CN(CC)C(C)=O
  CC/N=C/CC(C)=O   barrier 2.73 ± 0.03 eV   ΔE 0.41 ± 0.02 eV  ([1,3] shift of a group)
  C/C=N/C(C)=O.C=C   barrier 2.77 ± 0.02 eV   ΔE 1.18 ± 0.02 eV  (loss of ethylene)
  C=C.C=C/N=C(\C)O   barrier 2.81 ± 0.02 eV   ΔE 1.49 ± 0.02 eV  (loss of ethylene)
  C=CN(CC)C(=C)O   barrier 2.87 ± 0.02 eV   ΔE 1.06 ± 0.02 eV  ([1,3] hydrogen shift)
  C=C/N=C(\C)OCC   barrier 3.09 ± 0.02 eV   ΔE 0.73 ± 0.02 eV  ([1,3] shift of a group)
  C#C.CC/N=C(\C)O   barrier 3.20 ± 0.03 eV   ΔE 2.17 ± 0.02 eV  (loss of acetylene)
  CCC/C=N/C(C)=O   barrier 3.98 ± 0.02 eV   ΔE 0.08 ± 0.02 eV  ([1,3] shift of a group)